Computed reactions and barriers (gas phase, electronic energies; products apart; closed-shell steps only)

reactant: OC[C@H]1[C@H]2[C@@H]1[C@@H]2[C@H:1]1[CH2:2][O:3]1
product: OC[C@H]1[C@H]2[C@@H]1[C@@H]2[CH2:1][CH:2]=[O:3]
bonds: broken C1-O3, C2-H4; formed C1-H4
barrier: 245 ± 9 kJ/mol
reaction energy: -90 ± 2 kJ/mol

reactant: OC[C@H]1[C@H]2[C@@H]1[C@@H]2[C@@H:1]1[CH2:2][O:3]1
product: OC[C@H]1[C@H]2[C@@H]1[C@@H]2[C:1]([CH3:2])=[O:3]
bonds: broken C1-H4, C2-O3; formed C2-H4
barrier: 261 ± 9 kJ/mol
reaction energy: -129 ± 2 kJ/mol

reactant: Clc1ccc([C@@H:2]2[C@H:1]3[C@@H:3]2[CH2:4]3)cc1
product: Clc1ccc(/[CH:2]=[CH:3]\[CH:1]=[CH2:4])cc1
bonds: broken C1-C2, C3-C4
barrier: 192 ± 3 kJ/mol
reaction energy: -116 ± 3 kJ/mol

reactant: Clc1ccc([C@H:2]2[C@@H]3[C@H:1]2[CH2:3]3)[cH:4]c1
product: ClC1=C[CH2:4]/C(=[CH:2]\C2[CH:1]=[CH:3]2)C=C1
bonds: broken C1-C2, C3-H5; formed C4-H5
barrier: 284 ± 3 kJ/mol
reaction energy: 154 ± 3 kJ/mol

reactant: CC#C[C@H:2]1[C@H:1]2[C@@H:3]1[C@H:4]2OC(F)(F)F
product: CC#C/[CH:2]=[CH:3]\[CH:1]=[CH:4]\OC(F)(F)F
bonds: broken C1-C2, C3-C4
barrier: 230 ± 9 kJ/mol
reaction energy: -118 ± 4 kJ/mol

reactant: CC#C[C@H:2]1[C@@H:1]2[C@H](OC(F)(F)F)[C@@H:3]21
product: CC#C[C:2]1=[CH:1]C(OC(F)(F)F)[CH2:3]1
bonds: broken C1-C3, C2-H4; formed C3-H4
barrier: 280 ± 4 kJ/mol
reaction energy: -83 ± 4 kJ/mol

reactant: FC(F)(F)O[C@@H]1[C@H]2[C@@H:1]1[C@@H:2]2C#C[CH3:3]
product: FC(F)(F)O[C@@H]1[C@H]([CH:2]=C=C=[CH2:3])[CH2:1]1
bonds: broken C1-C2, C3-H4; formed C1-H4
barrier: 330 ± 4 kJ/mol
reaction energy: -16 ± 4 kJ/mol

reactant: C[C:4](=O)[CH2:3][C@H:1]1[C@H]2[C@H](Br)[C@H:2]21
product: C[C:4](=O)[C@@H:2]1[C@@H](Br)[C@@H]1[CH:1]=[CH2:3]
bonds: broken C1-C2, C3-C4; formed C2-C4
barrier: 207 ± 3 kJ/mol
reaction energy: -89 ± 3 kJ/mol

reactant: CC(=O)C[C@H]1[C@@H:1]2[C@H:2]1[C@H:3]2Br
product: CC(=O)CC1[CH:1]=[C:3](Br)[CH2:2]1
bonds: broken C1-C2, C3-H4; formed C2-H4
barrier: 261 ± 3 kJ/mol
reaction energy: -88 ± 3 kJ/mol

reactant: Br[C@@H]1[C@H]2[C@@H](CC([CH3:1])=[O:2])[C@@H]12
product: Br[C@@H]1[C@H]2[C@@H](CC(=[CH2:1])[OH:2])[C@@H]12
bonds: broken C1-H3; formed O2-H3
barrier: 284 ± 3 kJ/mol
reaction energy: 44 ± 3 kJ/mol

reactant: CO[C@@H:1]1[C@@H]2[C@H:2]1[C@@H:3]2c1cccc[cH:4]1
product: CO[C:1]1=[CH:2]C1/[CH:3]=C1/C=CC=C[CH2:4]1
bonds: broken C1-H5, C2-C3; formed C4-H5
barrier: 309 ± 2 kJ/mol
reaction energy: 148 ± 2 kJ/mol

reactant: O=[N+:4]([C@H:2]1[C@H:1]2[C@H](CF)[C@H:3]21)[O-:5]
product: O=[N:4][O:5][C@@H:3]1[C@@H](CF)[CH:1]=[CH:2]1
bonds: broken C1-C3, C2-N4; formed C3-O5
barrier: 165 ± 3 kJ/mol
reaction energy: -62 ± 3 kJ/mol

reactant: O=[N+]([O-])[C@@H:2]1[C@H:1]2[C@@H:3]1[C@@H:4]2CF
product: O=[N+]([O-])/[CH:2]=[CH:3]\[CH:1]=[CH:4]/CF
bonds: broken C1-C2, C3-C4
barrier: 206 ± 9 kJ/mol
reaction energy: -93 ± 3 kJ/mol

reactant: O=[N+:2]([C@H:1]1[C@H]2[C@H](CF)[C@H]21)[O-:3]
product: O=[N:2][O:3][C@H:1]1[C@H]2[C@H](CF)[C@H]21
bonds: broken C1-N2; formed C1-O3
barrier: 222 ± 3 kJ/mol
reaction energy: 3 ± 3 kJ/mol

reactant: O=[N+]([C@@H:2]1[C@H]2[C@@H:1]1[C@@H:3]2CF)[O-:4]
product: [O-]/[N+](=[CH:2]/C1[CH:1]=[C:3]1CF)[OH:4]
bonds: broken C1-C2, C3-H5; formed O4-H5
barrier: 271 ± 3 kJ/mol
reaction energy: 81 ± 3 kJ/mol

reactant: O=[N+]([C@H:1]1[C@H]2[C@H](CF)[C@H]21)[O-:2]
product: [O-]/[N+](=[C:1]1/[C@H]2[C@H](CF)[C@H]21)[OH:2]
bonds: broken C1-H3; formed O2-H3
barrier: 274 ± 3 kJ/mol
reaction energy: 121 ± 3 kJ/mol

reactant: C#C[C@@H:4]1[C@H:1]2[C@@H:2](B(O)O)[C@H:3]21
product: C#C/[CH:4]=[CH:1]/[CH:3]=[CH:2]/B(O)O
bonds: broken C1-C2, C3-C4
barrier: 143 ± 3 kJ/mol
reaction energy: -145 ± 3 kJ/mol

reactant: CO[C@@H:4]1[C@@H:1]2[C@H:2](CCl)[C@@H:3]21
product: CO/[CH:4]=[CH:1]/[CH:3]=[CH:2]\CCl
bonds: broken C1-C2, C3-C4
barrier: 199 ± 2 kJ/mol
reaction energy: -119 ± 2 kJ/mol

reactant: C[O:4][C@@H:3]1[C@@H:1]2[C@H](CCl)[C@@H:2]21
product: C[O:4][C@@H:1]1[C@H](CCl)[CH:2]=[CH:3]1
bonds: broken C1-C2, C3-O4; formed C1-O4
barrier: 276 ± 2 kJ/mol
reaction energy: -63 ± 2 kJ/mol

reactant: CO[C@@H]1[C@H]2[C@@H]1[C@H:1]2[CH2:2][Cl:3]
product: CO[C@@H]1[C@H]2[C@@H]1[C:1]2=[CH2:2].[ClH:3]
bonds: broken C1-H4, C2-Cl3; formed Cl3-H4
barrier: 294 ± 3 kJ/mol
reaction energy: 100 ± 2 kJ/mol

reactant: CO[C@H]1[C@@H]2[C@H:1]1[C@@H:2]2[CH2:3][Cl:4]
product: CO[C@H]1[C@@H]([CH:2]=[CH2:3])[C@H:1]1[Cl:4]
bonds: broken C1-C2, C3-Cl4; formed C1-Cl4
barrier: 298 ± 2 kJ/mol
reaction energy: -46 ± 2 kJ/mol

reactant: O=C[C@H:4]1[C@H:1]2[C@H:2](Br)[C@H:3]21
product: O=C/[CH:4]=[CH:3]/[CH:1]=[CH:2]/Br
bonds: broken C1-C4, C2-C3
barrier: 164 ± 2 kJ/mol
reaction energy: -119 ± 2 kJ/mol

reactant: Br[C@H]1[C@H]2[C@@H]1[C@H:1]2C=[O:2]
product: Br[C@H]1[C@H]2[C@@H]1/[C:1]2=C\[OH:2]
bonds: broken C1-H3; formed O2-H3
barrier: 326 ± 2 kJ/mol
reaction energy: 72 ± 2 kJ/mol

reactant: CC([NH:1][C@@H]1[C@H]2[C@H](CC(=O)O)[C@H]21)=[O:2]
product: C/C(=[N:1]\[C@@H]1[C@H]2[C@H](CC(=O)O)[C@H]21)[OH:2]
bonds: broken N1-H3; formed O2-H3
barrier: 183 ± 4 kJ/mol
reaction energy: 40 ± 4 kJ/mol

reactant: O=C(O)C[C@@H]1[C@H]2[C@H](NC([CH3:1])=[O:2])[C@@H]12
product: O=C(O)C[C@@H]1[C@H]2[C@H](NC(=[CH2:1])[OH:2])[C@@H]12
bonds: broken C1-H3; formed O2-H3
barrier: 280 ± 4 kJ/mol
reaction energy: 103 ± 4 kJ/mol

reactant: CC(=O)N[C@H:4]1[C@@H:1]2[C@@H:2](CC(=O)O)[C@@H:3]21
product: CC(=O)N/[CH:4]=[CH:1]\[CH:3]=[CH:2]/CC(=O)O
bonds: broken C1-C2, C3-C4
barrier: 288 ± 9 kJ/mol
reaction energy: -133 ± 4 kJ/mol

reactant: CC(=O)N[C@H]1[C@H]2[C@@H]1[C@@H]2[CH2:1][C:2](=O)[OH:3]
product: CC(=O)N[C@H]1[C@H]2[C@@H]1[C@@H]2[CH3:1].O=[C:2]=[O:3]
bonds: broken C1-C2, O3-H4; formed C1-H4
barrier: 318 ± 4 kJ/mol
reaction energy: -26 ± 4 kJ/mol

reactant: O=C[CH:2]1[C@@H:1]2[C@@H:3]1[CH2:4]2
product: O=C/[CH:2]=[CH:3]\[CH:1]=[CH2:4]
bonds: broken C1-C2, C3-C4
barrier: 153 ± 1 kJ/mol
reaction energy: -120 ± 1 kJ/mol

reactant: O=[CH:4][CH:2]1[C@H:1]2C[C@@H:3]21
product: O=[CH:4][CH:3]1C[CH:1]=[CH:2]1
bonds: broken C1-C3, C2-C4; formed C3-C4
barrier: 183 ± 1 kJ/mol
reaction energy: -68 ± 1 kJ/mol

reactant: C([CH:2]1[C@@H]2[C@@H:1]1[CH2:3]2)=[O:4]
product: C(=[CH:2]/C1[CH:1]=[CH:3]1)/[OH:4]
bonds: broken C1-C2, C3-H5; formed O4-H5
barrier: 228 ± 1 kJ/mol
reaction energy: 67 ± 1 kJ/mol

reactant: O=[CH:3][CH:1]1[C@H]2C[C@@H:2]21
product: O=[C:3]1[CH2:1][C@@H]2C[C@@H:2]21
bonds: broken C1-C2, C3-H4; formed C1-H4, C2-C3
barrier: 299 ± 1 kJ/mol
reaction energy: -87 ± 1 kJ/mol

reactant: C([CH:1]1[C@H]2C[C@@H]21)=[O:2]
product: C(=[C:1]1[C@H]2C[C@@H]21)[OH:2]
bonds: broken C1-H3; formed O2-H3
barrier: 306 ± 1 kJ/mol
reaction energy: 69 ± 1 kJ/mol

reactant: C=C[C@@H:4]1[C@H:1]2[C@H:2](C)[C@H:3]21
product: C=C/[CH:4]=[CH:1]/[CH:3]=[CH:2]\C
bonds: broken C1-C2, C3-C4
barrier: 146 ± 1 kJ/mol
reaction energy: -133 ± 1 kJ/mol

reactant: C[C@@H]1[C@@H]2[C@H:1]1[C@H:2]2C=[CH2:3]
product: C[C@@H]1[C@@H]2[C@@H:1]1[CH2:3]C=[CH:2]2
bonds: broken C1-C2; formed C1-C3
barrier: 266 ± 1 kJ/mol
reaction energy: 108 ± 1 kJ/mol